O=S(=O)(Cl)Cc1ccc(Cl)cc1 with 10 partners: lowest computed barriers found (gas phase, no zero-point energy; relative to separate molecules; products apart, ions in contact; machine-learned potential, ±4 kJ/mol)

| partner | products | barrier (kJ/mol) | reaction energy (kJ/mol) |
|---|---|---|---|
| cyclopentadiene | O=S(Cl)(=Cc1ccc(Cl)cc1)OC1C=CCC1 | 203 | 120 |
| N,N-dimethylvinylamine | CC=[N+](C)C.O=S([O-])(Cl)=Cc1ccc(Cl)cc1 | 95 | 54 |
| methanol | COS(=O)(O)(Cl)Cc1ccc(Cl)cc1 | 201 | 151 |
| methanethiol | CSS(=O)(O)(Cl)Cc1ccc(Cl)cc1 | 181 | 144 |
| hydrazine | Cl.NNS(=O)(=O)Cc1ccc(Cl)cc1 | 157 | -46 |
| vinyl alcohol | O=S(=O)(Cl)CC1=C[C@@H]2C[C@H](O)[C@H]1C=C2Cl | 159 | 2 |
| furan | O=S(=O)(Cl)CC1=CC=C(Cl)[C@@H]2[C@H]1[C@@H]1C=C[C@H]2O1 | 149 | 69 |
| hydrogen cyanide | O=S(=O)(Cl)CC1=C[C@@H]2C=N[C@H]1C=C2Cl | 185 | 92 |
| formic acid | O=COS(=O)(O)(Cl)Cc1ccc(Cl)cc1 | 178 | 160 |
| trimethylamine | C[N+](C)(C)S(=O)([O-])=Cc1ccc(Cl)cc1.Cl | 134 | 67 |